Computed reactions and their energies (gas phase, no zero-point energy; products apart)

{
 "reactant": "CC(N)(C=N)C(=N)NCN",
 "reactions_kj_mol": [
  {
   "product": "C=N.CC(N)(C=N)C(=N)N",
   "reaction_energy": 79,
   "error": 3
  },
  {
   "product": "CC(N)C=N.N=C=NCN",
   "reaction_energy": 109,
   "error": 3
  }
 ]
}

---

{
 "reactant": "C#CON(CCN)B(C)O",
 "reactions_kj_mol": [
  {
   "product": "C=C=O.CB(O)/N=C\\CN",
   "reaction_energy": -203,
   "error": 3,
   "type": "loss of ketene"
  },
  {
   "product": "C#CO.C=N.C=NB(C)O",
   "reaction_energy": 50,
   "error": 3
  },
  {
   "product": "C=C1OB(C)N(CCN)O1",
   "reaction_energy": -164,
   "error": 3
  },
  {
   "product": "C/[B-](O)=N/CC(N)CC#[O+]",
   "reaction_energy": -43,
   "error": 9
  }
 ]
}